Calculated relative energies of isomers, kcal/mol (gas phase, no zero-point energy; best shapes found; ±0.6 kcal/mol)

CN1CSC(Br)C(=O)N1 < CN1CSC(Br)C(O)=N1 < CN1NC(O)=CSC1Br
0.0, 1.9, 11.5